Isomers, calculated energies in kJ/mol (gas phase, no zero-point energy; best shapes found; ±3 kJ/mol)

isomer,energy
CC[C@]1(C)OC[C@@H](C)P1,0
C=C(C)PC(C)(O)CC,43
CC/C(C)=P\C(C)CO,48
C=C(CC)PC(C)CO,57

isomer,energy
C=C1C=C(CCC)S1,0
CCCC#CC(C)=S,34
CCC=C=C=C(C)S,80
CC/C=C\C1=C(C)S1,90

isomer,energy
O=CC1=NCCC1,0
O/C=C1\CCC=N1,29
C=C(C=O)/N=C\C,72
C=N/C(C=O)=C\C,77
[O-]/C=C1\CCC=[NH+]1,103

isomer,energy
CC1CC=C2CCCN21,0
C=CN1C(C)=CCC1C,40
C[C@H]1C=C[C@]2(C)[C@H](C)N12,86
C=C/N=C(C)/C=C\CC,99
C=CC/C=C(C)\N=C\C,101
C=CC/C=C(C)\N=C/C,105